Easiest reactions found, calculated (electronic energies, gas phase; reactants and products apart; closed-shell steps only)

Start: CNN(C)C#N.S=NC#CS
→ CNN(C)C(=N)C([S-])=C=[N+]=S: barrier 2.2 ± 2.1 kcal/mol; energy change -52.5 ± 2.1 kcal/mol
→ CNN(C#N)CC(S)C#[N+][S-]: barrier 22.1 ± 2.1 kcal/mol; energy change -51.2 ± 2.1 kcal/mol

Start: C#CC(CCN)NS
→ [CH-]=C1[NH2+]CCC1NS: barrier 43.2 ± 0.6 kcal/mol; energy change +39.1 ± 0.6 kcal/mol
→ C=C=CNS.C=CN: barrier 54.8 ± 0.6 kcal/mol; energy change +19.2 ± 0.6 kcal/mol
→ SNC1C=CNCC1: barrier 78.7 ± 0.6 kcal/mol; energy change -34.4 ± 0.6 kcal/mol

Start: C/C=C(\O)[C@H](C)[C@H](C)Cl
→ C/C=C(\O)CC.C=CCl: barrier 62.8 ± 0.6 kcal/mol; energy change +28.8 ± 0.6 kcal/mol
→ CCC(=O)[C@H](C)[C@H](C)Cl: barrier 63.7 ± 0.6 kcal/mol; energy change -10.3 ± 0.6 kcal/mol
→ CC=C=O.CCC(C)Cl: barrier 93.1 ± 0.6 kcal/mol; energy change +19.0 ± 0.6 kcal/mol

Start: CC(=O)OCC(N)=O.Cl
→ CC(=O)Cl.NC(=O)CO: barrier 28.5 ± 0.6 kcal/mol; energy change +9.9 ± 0.6 kcal/mol
→ COC(C)=O.NC(=O)Cl: barrier 62.9 ± 0.7 kcal/mol; energy change +3.7 ± 0.6 kcal/mol

Start: C=C/C=C/OC.COCCOC(C)=O
→ C=CC(COC)OC(=C)OCCOC: barrier 57.3 ± 0.6 kcal/mol; energy change +22.9 ± 0.6 kcal/mol

Start: CC(=O)OCC#N.CNC
→ CN(C)C(C)(O)OCC#N: barrier 30.5 ± 0.7 kcal/mol; energy change -0.6 ± 0.7 kcal/mol
→ CC(=O)OCC(=N)N(C)C: barrier 44.1 ± 0.7 kcal/mol; energy change -17.9 ± 0.7 kcal/mol
→ CC(=O)O.CN(C)CC#N: barrier 58.8 ± 0.7 kcal/mol; energy change -11.6 ± 0.7 kcal/mol
→ CNCC(C)(O)OCC#N: barrier 80.6 ± 0.7 kcal/mol; energy change -4.7 ± 0.7 kcal/mol

Start: COC(=O)CCN.CP(C)C
→ C.COC(=O)CCNP(C)C: barrier 86.3 ± 0.8 kcal/mol; energy change -7.0 ± 0.8 kcal/mol
→ CCP(C)C.NCCC(=O)O: barrier 90.9 ± 0.8 kcal/mol; energy change -9.0 ± 0.8 kcal/mol

Start: N#C[C@H](CC=O)C1=N[C@H]1CF
→ N#CC(CC=O)C(=N)/C=C/F: barrier 50.1 ± 2.1 kcal/mol; energy change -22.6 ± 0.8 kcal/mol
→ N#CC(C#[N+][CH-]CF)CC=O: barrier 53.8 ± 0.8 kcal/mol; energy change +12.6 ± 0.8 kcal/mol